Computed reactant, transition state and product (electronic energies, gas phase; ±0.7 kcal/mol)

C=[N+]([O-])[O-].CSC1CO1 → C=[N+]([O-])OCC([O-])SC

17
reactant, positions in Å
C -1.62 0.45 -0.46
O -1.72 0.94 -1.82
C -0.55 0.24 -1.42
S -0.34 -1.36 -2.19
C 0.84 -2.03 -1.00
H -2.27 -0.38 -0.23
H -1.49 1.21 0.30
H 0.35 0.82 -1.33
H 0.48 -1.88 0.01
H 1.80 -1.53 -1.09
H 0.95 -3.09 -1.23
C 0.54 1.71 2.24
N 0.78 0.58 1.60
O 1.73 0.52 0.73
O 0.06 -0.46 1.81
H 1.19 2.55 2.05
H -0.24 1.70 2.98

17
transition state, 17.5 kcal/mol above the reactant
C -1.42 0.33 -0.02
O -1.93 0.90 -1.77
C -0.79 0.30 -1.34
S -0.49 -1.35 -2.08
C 1.13 -1.68 -1.35
H -2.21 -0.39 0.13
H -1.48 1.29 0.46
H 0.15 0.87 -1.43
H 1.08 -1.67 -0.26
H 1.86 -0.94 -1.68
H 1.45 -2.67 -1.70
C 0.42 1.48 2.29
N 0.63 0.30 1.75
O 1.79 -0.17 1.53
O -0.41 -0.45 1.42
H 1.29 2.07 2.52
H -0.59 1.77 2.48

17
product, 0.7 kcal/mol relative to the reactant
C -1.29 0.07 0.60
O -2.11 1.10 -1.32
C -1.10 0.43 -0.89
S -0.85 -1.33 -1.82
C 0.90 -1.64 -1.47
H -2.06 -0.69 0.67
H -1.61 0.96 1.15
H -0.08 0.82 -1.08
H 1.05 -2.04 -0.47
H 1.46 -0.71 -1.57
H 1.28 -2.35 -2.20
C 0.81 1.61 1.40
N 0.83 0.34 1.72
O 1.68 -0.22 2.43
O -0.16 -0.53 1.28
H 1.62 2.19 1.80
H 0.07 1.99 0.73

Changing bonds at start, saddle and product (Å; atoms numbered as listed): C1–O2 1.45, 1.90, 2.33; C1–O15 2.97, 1.92, 1.45


C=c1cnc(=C=C=C=O)[nH]1 → C=C1C=NC(C2=CC2=O)=N1

14
reactant, positions in Å
C -1.78 1.27 -1.97
C -0.88 0.54 -1.29
C -0.08 -0.58 -1.77
N 0.68 -1.10 -0.86
C 0.45 -0.36 0.30
C 1.03 -0.61 1.47
C 1.58 -0.84 2.59
C 2.06 -1.13 3.75
O 2.53 -1.37 4.79
N -0.47 0.66 0.02
H -1.98 1.05 -3.00
H -2.32 2.09 -1.51
H -0.10 -0.97 -2.78
H -0.90 1.23 0.72

14
transition state, 52.1 kcal/mol above the reactant
C -1.67 1.14 -1.54
C -0.63 0.37 -1.18
C 0.02 -0.69 -1.96
N 0.96 -1.28 -1.28
C 0.93 -0.63 -0.05
C 1.68 -0.84 1.15
C 0.87 -0.43 2.18
C 1.07 -0.24 3.48
O 1.04 -0.07 4.62
N 0.04 0.37 0.03
H -2.14 1.00 -2.50
H -2.06 1.90 -0.87
H -0.24 -0.98 -2.97
H -0.05 0.28 1.35

14
product, -2.8 kcal/mol relative to the reactant
C -1.41 1.38 -2.18
C -0.62 0.63 -1.40
C 0.41 -0.33 -1.80
N 0.95 -0.87 -0.76
C 0.25 -0.25 0.32
C 0.56 -0.59 1.69
C 0.20 -0.36 2.97
C 1.27 -1.28 2.73
O 2.11 -2.04 3.12
N -0.66 0.62 0.00
H -1.33 1.33 -3.26
H -2.14 2.05 -1.74
H 0.71 -0.58 -2.81
H -0.49 0.19 3.59

Changing bonds at start, saddle and product (Å; atoms numbered as listed): N10–H14 1.00, 1.32, 3.62; C6–C8 2.55, 2.48, 1.43; C7–H14 3.74, 1.43, 1.08